Calculated reactions, lowest barriers found (gas phase, no zero-point energy; products in contact; from a machine-learned potential)

Reactions of COC(C#N)/C=S(/C)[O-]
→ CO/C=C/S(C)=O.[C-]#N: ΔE = -22 ± 3 kJ/mol, barrier 97 ± 3 kJ/mol  (dissociation)
→ [CH2-]OC(C#N)CS(C)=O: ΔE = +132 ± 3 kJ/mol, barrier 139 ± 3 kJ/mol  ([1,4] hydrogen shift)
Reactions of C=NC(=C)CC(CC)CCl
→ CCC(CCl)CC1=NCC1: ΔE = +3 ± 3 kJ/mol, barrier 170 ± 3 kJ/mol  (ring closure (ring of 4))
→ C=N[C@]1(C)CC[C@@H](CCl)C1: ΔE = -56 ± 3 kJ/mol, barrier 270 ± 9 kJ/mol
→ CC[C@H]1C/C(=N/C)C[C@@H]1Cl: ΔE = -83 ± 3 kJ/mol, barrier 288 ± 9 kJ/mol
→ C=C1C[C@H](CCl)[C@H](C)CN1: ΔE = -79 ± 3 kJ/mol, barrier 394 ± 3 kJ/mol